Calculated reactions, lowest barriers found (gas phase, no zero-point energy; products apart; from a machine-learned potential, ±0.03 eV)

{"reactant": "C=CSC1(O)COCCO1", "reactions_ev": [{"product": "CC=S.O=C1COCCO1", "reaction_energy": 0.05, "barrier": 1.37}, {"product": "C=CS.O=C1COCCO1", "reaction_energy": 0.17, "barrier": 1.7}, {"product": "C=CSC(=O)COCCO", "reaction_energy": -0.05, "barrier": 2.03}, {"product": "C1COC2(CO1)OCCS2", "reaction_energy": -0.51, "barrier": 3.24}, {"product": "C=COCC(O)(O)SC=C", "reaction_energy": 0.28, "barrier": 3.63}]}